Easiest reactions found, calculated (gas phase, electronic energies; products apart; closed-shell steps only; from a machine-learned potential)

Start: C=CCCOC(=O)CC(N)=O
* C=CCCOC(=O)/C=C(\N)O, Ea = 2.48 ± 0.03 eV; reaction energy 0.50 ± 0.03 eV
* C=CCCOC1(O)CC(=O)N1, Ea = 2.50 ± 0.03 eV; reaction energy 1.33 ± 0.03 eV
* NC(=O)CC1(O)CC=CCO1, Ea = 2.60 ± 0.03 eV; reaction energy 0.02 ± 0.03 eV
* C=CCCOC(=C)O.N=C=O, Ea = 2.80 ± 0.03 eV; reaction energy 1.97 ± 0.03 eV
* C=CCCO.NC(=O)C=C=O, Ea = 3.18 ± 0.03 eV; reaction energy 1.63 ± 0.03 eV
* C=CCCOC(=O)C=C=O.N, Ea = 3.23 ± 0.03 eV; reaction energy 1.49 ± 0.03 eV
* C=CCCOC(C)=O.N=C=O, Ea = 3.75 ± 0.03 eV; reaction energy 0.69 ± 0.03 eV
* C=C(CCO)C(=O)CC(N)=O, Ea = 3.87 ± 0.03 eV; reaction energy 0.44 ± 0.03 eV

Start: CC(C)CC(=O)OCCCl
* C=CCl.CC(C)CC(=O)O, Ea = 2.41 ± 0.03 eV; reaction energy 0.70 ± 0.03 eV
* CC(C)C=C=O.OCCCl, Ea = 3.35 ± 0.03 eV; reaction energy 1.73 ± 0.03 eV
* CC(C)/C=C(\O)OCCCl, Ea = 3.43 ± 0.03 eV; reaction energy 1.27 ± 0.03 eV
* C[C@H]1C[C@](O)(OCCCl)C1, Ea = 4.10 ± 0.03 eV; reaction energy 1.25 ± 0.03 eV
* C=O.CC(C)CC(=O)CCl, Ea = 4.26 ± 0.03 eV; reaction energy 1.47 ± 0.03 eV

Start: CCOC(=O)CC(=O)OO
* CCOC1(O)CC(=O)OO1, Ea = 1.76 ± 0.02 eV; reaction energy 0.38 ± 0.02 eV
* CCO.O=C1CC(=O)OO1, Ea = 2.01 ± 0.02 eV; reaction energy 0.65 ± 0.02 eV
* C=C.O=C(O)CC(=O)OO, Ea = 2.28 ± 0.02 eV; reaction energy 0.82 ± 0.02 eV
* CCO/C(O)=C\C(=O)OO, Ea = 2.75 ± 0.02 eV; reaction energy 0.88 ± 0.02 eV
* CCO/C(O)=C/C(=O)OO, Ea = 2.76 ± 0.02 eV; reaction energy 0.36 ± 0.02 eV
* CCOC(=O)/C=C(\O)OO, Ea = 3.00 ± 0.02 eV; reaction energy 0.55 ± 0.02 eV

Start: O=C(Cc1ccc(Cl)cc1)OC[N+](=O)[O-]
* C=O.O=NOC(=O)Cc1ccc(Cl)cc1, Ea = 2.01 ± 0.05 eV; reaction energy 0.90 ± 0.05 eV
* O=NOCOC(=O)Cc1ccc(Cl)cc1, Ea = 2.63 ± 0.05 eV; reaction energy -0.06 ± 0.05 eV
* O=C(Cc1ccc(Cl)cc1)O/C=[N+](\[O-])O, Ea = 2.88 ± 0.05 eV; reaction energy 0.78 ± 0.05 eV

Start: O=C(CN[N+](=O)[O-])OCC(F)(F)F
* O=C(C/N=[N+](\[O-])O)OCC(F)(F)F, Ea = 1.80 ± 0.04 eV; reaction energy 0.40 ± 0.04 eV
* N=CC(=O)OCC(F)(F)F.O=NO, Ea = 2.09 ± 0.04 eV; reaction energy 0.16 ± 0.04 eV
* C=N.O=NOC(=O)OCC(F)(F)F, Ea = 3.22 ± 0.04 eV; reaction energy 0.44 ± 0.04 eV
* N=[N+]([O-])OCC(=O)OCC(F)(F)F, Ea = 3.36 ± 0.04 eV; reaction energy 0.73 ± 0.04 eV

Start: CC(C)(C)COC(=O)CS(C)(=O)=O
* CC(C)(C)CO/C(O)=C/S(C)(=O)=O, Ea = 2.89 ± 0.04 eV; reaction energy 0.65 ± 0.04 eV
* C=S1(=O)CC(O)(OCC(C)(C)C)O1, Ea = 3.37 ± 0.04 eV; reaction energy 2.89 ± 0.04 eV
* C.CC(C)(C)COC(=O)C=S(=O)=O, Ea = 4.10 ± 0.10 eV; reaction energy 1.67 ± 0.04 eV